Computed reactions, easiest found (gas phase, no zero-point energy; reactants and products apart; closed-shell steps only)

reactant: CCSC(=O)S.OC=C=C=S
product: CCSC(O)(S)C(=C=S)C=O
barrier: 0.45 ± 0.03 eV
reaction energy: -0.66 ± 0.03 eV

reactant: CCSC(=O)S.OC=C=C=S
product: CCSC(=O)SC(O)C=C=S
barrier: 0.81 ± 0.03 eV
reaction energy: -1.16 ± 0.03 eV

reactant: CCSC(=O)S.OC=C=C=S
product: CCS[C@]1(S)O[C@@H](O)C#CS1
barrier: 1.84 ± 0.04 eV
reaction energy: 1.57 ± 0.03 eV

reactant: CO[C@]1(C)NC[C@@H]1N
product: C=NC(C)(CN)OC
barrier: 2.91 ± 0.02 eV
reaction energy: -0.13 ± 0.02 eV

reactant: CO[C@]1(C)NC[C@@H]1N
product: CNC(C)(C=N)OC
barrier: 3.99 ± 0.03 eV
reaction energy: -0.16 ± 0.02 eV

reactant: CC(=O)/C=N\C(C)F
product: C/C(O)=C/N=C(\C)F
barrier: 1.50 ± 0.03 eV
reaction energy: -0.32 ± 0.02 eV

reactant: CC(=O)/C=N\C(C)F
product: CO/C(C)=C\N=C\F
barrier: 3.05 ± 0.02 eV
reaction energy: 0.67 ± 0.02 eV

reactant: CC(=O)/C=N\C(C)F
product: C.C/C(F)=N\C=C=O
barrier: 3.53 ± 0.02 eV
reaction energy: 0.85 ± 0.02 eV

reactant: C=C=CPC.SCCS
product: CP/C=C(/C)SCCS
barrier: 2.12 ± 0.09 eV
reaction energy: -1.58 ± 0.03 eV

reactant: C=C=CPC.SCCS
product: C=C(CPC)SCCS
barrier: 2.17 ± 0.03 eV
reaction energy: -1.54 ± 0.03 eV